Computed reactions, easiest found (electronic energies, gas phase; from a machine-learned potential)

reaction, barrier, reaction energy (kcal/mol)
O=Nn1s[nH]os1 >> N=[S+]N(N=O)S[O-]  8.0 ± 0.6  -13.8 ± 2.1
O=Nn1s[nH]os1 >> O=NONSN=S  38.9 ± 0.5  3.3 ± 2.1